Calculated relative energies of isomers, kcal/mol (electronic energies, gas phase; best shapes found)

| isomer | energy |
|---|---|
| C/[N+]([S-])=C(\Br)CCl | 0.0 |
| CN(S)/C(Br)=C/Cl | 1.2 ± 0.5 |
| C/[N+]([S-])=C(/Br)CCl | 2.1 ± 0.5 |
| C=[N+](S)[C-](Br)CCl | 31.2 ± 0.5 |

| isomer | energy |
|---|---|
| CC1=C(C=C=O)CCO1 | 0.0 |
| C/C=C(/C=C=O)C(C)=O | 0.5 ± 0.4 |
| C=C1OCC/C1=C/C=O | 3.0 ± 0.4 |

| isomer | energy |
|---|---|
| FC1=C(Br)CCC1=S | 0.0 |
| FC1=C(Br)CC=C1S | 6.2 ± 0.6 |
| FC1=C(S)CC=C1Br | 6.3 ± 0.6 |
| C=C(Br)/C(F)=C1\CS1 | 30.1 ± 0.6 |
| C/C=C(/Br)C(F)=C=S | 33.8 ± 0.6 |
| F[C@@]12C(=S)C[C@@H]1[C@@H]2Br | 36.2 ± 0.6 |

| isomer | energy |
|---|---|
| CCC(=N)C1C(=O)ON=C1C | 0.0 |
| CCC(=N)[C@H](C(=O)O)[C@@H]1C=N1 | 10.9 ± 0.8 |
| CC/C(N)=C1/C(=O)ON2CC12 | 18.3 ± 0.8 |
| CCC(=N)[C@@H]1C(=O)ON2C[C@@H]12 | 26.9 ± 0.8 |
| CCC1=N[C@]2(O)ON3C[C@H]3[C@H]12 | 53.5 ± 0.8 |

| isomer | energy |
|---|---|
| O=C=C1N=COC1=O | 0.0 |
| [C-]#[N+]C(=C=O)C(=O)O | 20.6 ± 0.6 |
| O=C=C1C(=O)N1C=O | 52.2 ± 0.6 |
| O=Cc1[n+]#coc1[O-] | 64.5 ± 0.6 |

| isomer | energy |
|---|---|
| C=C(CC)/C(CCl)=P\C | 0.0 |
| CPCC1=C(CCl)CC1 | 5.5 ± 0.6 |
| C=C1CCC1(CCl)PC | 5.8 ± 0.6 |
| C#CCCC(CCl)PC | 16.9 ± 0.6 |

| isomer | energy |
|---|---|
| C[C@@H]1C[C@H](Cl)[C@H]1F | 0.0 |
| CC(/C=C/Cl)CF | 2.1 ± 0.5 |
| C[C@@H]1C[C@H]1[C@@H](F)Cl | 4.8 ± 0.5 |

| isomer | energy |
|---|---|
| C=C1CN(C)CS1 | 0.0 |
| C#CCN(C)CS | 33.5 ± 0.5 |
| C#CC[NH+](C)C[S-] | 53.3 ± 0.5 |
| C[N+]1(CS)C=[C-]C1 | 87.8 ± 0.5 |

| isomer | energy |
|---|---|
| C#CC(/C=C/CC)=N\C | 0.0 |
| C=C=C(/C=C/CC)N=C | 3.3 ± 0.6 |
| CC/C=C/C1=C=CCN1 | 14.7 ± 0.7 |
| C#C[C-](/C=C/CC)[NH+]=C | 23.9 ± 0.7 |

| isomer | energy |
|---|---|
| C=C1S[C@@H](C)[C@@H]1Cl | 0.0 |
| C=CC(Cl)C(C)=S | 4.3 ± 0.5 |
| C[C@@H]1S[C@H]2C[C@@]12Cl | 13.3 ± 0.5 |